Lowest calculated barriers found (electronic energies, gas phase; products apart; closed-shell steps only; machine-learned potential)

Start: C=C(N)C(O)C(=S)OC
→ C=C1N[C@@](S)(OC)[C@H]1O: barrier 2.42 ± 0.03 eV; ΔE 1.04 ± 0.03 eV
→ CO[C@@]1(S)CC(=N)[C@H]1O: barrier 2.70 ± 0.03 eV; ΔE 0.85 ± 0.03 eV
→ COC(=S)C(O)C(C)=N: barrier 2.97 ± 0.03 eV; ΔE -0.09 ± 0.03 eV  ([1,3] hydrogen shift)
→ C=C(N)C=O.CO.[C-]#[S+]: barrier 3.17 ± 0.03 eV; ΔE 2.58 ± 0.03 eV
→ C=CN.COC(=S)C=O: barrier 4.62 ± 0.03 eV; ΔE 1.00 ± 0.03 eV
Start: CCB(C)C/C(F)=C/OCCl
→ C=C=COCCl.CCB(C)F: barrier 1.37 ± 0.03 eV; ΔE -0.27 ± 0.03 eV
→ C=C.CBC/C(F)=C/OCCl: barrier 1.51 ± 0.03 eV; ΔE 1.65 ± 0.03 eV  (loss of ethylene)
Start: COC(C)N=S
→ C/C=N/S.C=O: barrier 1.34 ± 0.09 eV; ΔE -0.17 ± 0.09 eV  (loss of formaldehyde)
→ CO/C(C)=[NH+]/[S-]: barrier 1.64 ± 0.09 eV; ΔE -0.79 ± 0.09 eV  ([1,2] hydrogen shift)
→ C/C=N/SOC: barrier 2.03 ± 0.09 eV; ΔE -0.60 ± 0.09 eV  ([1,3] shift of a group)
→ CO/C(C)=N/S: barrier 2.12 ± 0.09 eV; ΔE -1.22 ± 0.09 eV  ([1,3] hydrogen shift)